[1,3] hydrogen shift, calculated (electronic energies, gas phase; closed-shell steps only; machine-learned potential)

barrier, reaction energy in kcal/mol
O=NC(S)(Cl)OCO | O=[NH+]C([S-])(Cl)OCO | 24.8 ± 0.6 | 11.5 ± 0.6
NC(=S)C1(N)C=CC[SiH2]1 | N=C(S)C1(N)C=CC[SiH2]1 | 40.2 ± 0.6 | 13.4 ± 0.6
CC(CN)C(=S)Cl | C/C(C[NH3+])=C(\[S-])Cl | 48.4 ± 0.5 | 27.5 ± 0.5
C/C=C(/S)C1=NOC1 | CCC(=S)C1=NOC1 | 56.2 ± 0.6 | -4.1 ± 0.6
C=C(N)CC(C)=S | C=C(N)/C=C(\C)S | 58.6 ± 0.5 | 3.5 ± 0.5
C[SiH](C)C(=S)/C=C/CO | C[SiH](C)C(S)=C=CCO | 61.2 ± 0.6 | 11.8 ± 0.6
C=C(N)CC(C)=S | C=C(N)CC(=C)S | 61.5 ± 0.5 | 4.5 ± 0.5
CC(=O)OCS(C)(=O)=O | C=S(=O)(O)COC(C)=O | 63.9 ± 0.6 | 46.7 ± 0.6
CC1[SiH2]CSCC1=O | CC1[SiH2]CSC=C1O | 66.2 ± 0.6 | 13.2 ± 0.6
O=CCC1(S)CN1 | O/C=C/C1(S)CN1 | 70.1 ± 0.5 | 9.4 ± 0.5
O=C1CC[SiH2]C1(Cl)Br | OC1=CC[SiH2]C1(Cl)Br | 70.5 ± 0.6 | 5.4 ± 0.6
CNCC(=O)COC | CNC/C(O)=C\OC | 70.6 ± 0.6 | 8.2 ± 0.6
C=NN[C@]1(F)C[C@@]1(C)C(N)=O | C/N=N/[C@]1(F)C[C@@]1(C)C(N)=O | 70.6 ± 0.8 | 3.2 ± 0.8
CSC(SC)C(F)C=O | CSC(SC)/C(F)=C\O | 73.1 ± 0.6 | 5.6 ± 0.6
C=C(C)COC(C)=O | C=C(C)COC(=C)O | 74.1 ± 0.3 | 26.2 ± 0.3
CC(=O)OCP(C)C | C=C(O)OCP(C)C | 74.4 ± 0.6 | 24.8 ± 0.6
O=CC1=CN(O)C1Br | O=[N+]1C/C(=C/[O-])C1Br | 74.7 ± 2.1 | 26.9 ± 0.6
CC(=O)OCc1ccc(C(F)(F)F)cc1 | C=C(O)OCc1ccc(C(F)(F)F)cc1 | 74.8 ± 1.1 | 26.9 ± 1.1
C#CCOC(C)=O | C#CCOC(=C)O | 75.0 ± 0.3 | 26.3 ± 0.3
CCC(CC)=C(C)N | [CH2-]C([NH3+])=C(CC)CC | 75.2 ± 0.6 | 65.4 ± 0.6
CC(=O)OCc1ccc(F)cc1 | C=C(O)OCc1ccc(F)cc1 | 75.3 ± 0.8 | 26.7 ± 0.8
COC(=O)COC(C)=O | C=C(O)OCC(=O)OC | 75.9 ± 0.4 | 27.9 ± 0.4
CC(=O)OCC=O | C=C(O)OCC=O | 75.9 ± 0.3 | 26.6 ± 0.3
C/C(=C/Cl)CCCl | C=C(CCl)CCCl | 77.9 ± 0.5 | 1.3 ± 0.5
C=C(C)C/C=C/CCC | C=C(C)/C=C/CCCC | 78.7 ± 0.4 | -3.6 ± 0.4